Calculated reactions (gas phase, no zero-point energy; closed-shell steps only; machine-learned potential)

CC(C)CC(C)(C)[CH:1]([CH3:2])[SH:3] → CC(C)CC(C)(C)[CH:1]=[CH2:2].[SH2:3] (loss of hydrogen sulfide): broken C1–S3, C2–H4; formed S3–H4; Ea = 67.0 ± 0.7 kcal/mol

CC(C)C[C:1](C)(C)[CH:2](C)[SH:3] → CC(C)C[CH:1](C)C.C[CH:2]=[S:3] (fragmentation): broken C1–C2, S3–H4; formed C1–H4; Ea = 74.3 ± 0.7 kcal/mol

CC(S)C(C)(C)C[CH:2]([CH3:1])[CH3:3] → CC(S)C(C)(C)C[CH:2]=[CH2:3].[CH4:1] (loss of methane): broken C1–C2, C3–H4; formed C1–H4; Ea = 93.8 ± 2.1 kcal/mol

BCC(=[C:1]=C=O)[O:2][NH:3][NH2:4] → BCC([CH:1]=C=O)=[O:2].[NH:3]=[NH:4] (fragmentation): broken O2–N3, N4–H5; formed C1–H5; Ea = 3.0 ± 0.6 kcal/mol

B[CH2:1]C(=C=C=[O:2])ONN → B/[CH:1]=C(\C#C[OH:2])ONN ([1,5] hydrogen shift): broken C1–H3; formed O2–H3; Ea = 65.1 ± 0.7 kcal/mol